Calculated reactions, lowest barriers found (electronic energies, gas phase; reactants and products apart; closed-shell steps only)

Start: C[C@](N)(CO)[C@H](O)Br

| product | barrier (kcal/mol) | reaction energy (kcal/mol) | kind |
|---|---|---|---|
| Br.CC(N)(C=O)CO | 35 ± 1 | 13 ± 1 | loss of hydrogen bromide |
| CC([NH3+])(CO)[C-](O)Br | 77 ± 1 | 60 ± 1 | [1,3] hydrogen shift |
| CC(=N)CO.OCBr | 78 ± 1 | 21 ± 1 |  |
| CC(N)CO.O=CBr | 90 ± 1 | 16 ± 1 |  |
| C[C@](N)(O)C[C@H](O)Br | 91 ± 1 | -5 ± 1 |  |
| C=O.C[C@@H](N)[C@H](O)Br | 100 ± 1 | 19 ± 1 | loss of formaldehyde |

Start: OC1=C=NN=C1.S=C1[C@H]2C[C@@]12Cl

| product | barrier (kcal/mol) | reaction energy (kcal/mol) | kind |
|---|---|---|---|
| Oc1c[nH]nc1[C@@H]1[C@@H]2C(=S)[C@@]21Cl | 53 ± 1 | -112 ± 1 | addition |

Start: CC(=C=C(F)S)C1CO1

| product | barrier (kcal/mol) | reaction energy (kcal/mol) | kind |
|---|---|---|---|
| C/C(=C\C(F)=S)C1CO1 | 42 ± 1 | -26 ± 1 | [1,3] hydrogen shift |
| CC(=C=C=S)C1CO1.F | 46 ± 1 | 3 ± 1 | loss of hydrogen fluoride |
| CC(/C=C(/F)S)=C/C=O | 50 ± 2 | -40 ± 1 |  |
| CC(=C=C(F)S)CC=O | 51 ± 2 | -21 ± 1 |  |
| C.FC(=S)C#CC1CO1 | 76 ± 1 | 15 ± 1 | loss of methane |

Start: CC1=NC2(CO2)OCS1

| product | barrier (kcal/mol) | reaction energy (kcal/mol) | kind |
|---|---|---|---|
| C=O.CC(=S)/N=C1/CO1 | 43 ± 1 | 39 ± 1 | retro-[4+2] cycloaddition |
| CC12N=C(CO1)OCS2 | 50 ± 1 | 28 ± 1 | [1,3] shift of a group |
| C=C1N=C(CO)OCS1 | 61 ± 1 | -13 ± 1 |  |
| CC(=S)/N=C1/COCO1 | 68 ± 1 | -11 ± 1 |  |

Start: CN1SCC=NC1N

| product | barrier (kcal/mol) | reaction energy (kcal/mol) | kind |
|---|---|---|---|
| CN1C=NC=CS1.N | 41 ± 1 | 13 ± 1 | loss of ammonia |
| C=NSCC/N=C/N | 44 ± 1 | 1 ± 1 |  |
| CNC(N)/N=C\C=S | 49 ± 1 | 10 ± 1 |  |
| CN(C=N)SCC=N | 57 ± 1 | 3 ± 1 |  |
| CNSC/C=N\C=N | 61 ± 1 | 12 ± 1 |  |
| [C-]#[N+]C(N)N(C)SC | 80 ± 1 | 16 ± 1 |  |

Start: CC[B-](C)(C=O)[N+](C)(C)P

| product | barrier (kcal/mol) | reaction energy (kcal/mol) | kind |
|---|---|---|---|
| CC[B-]1(C)C(=O)C[N+]1(C)P.[H][H] | 82 ± 1 | 25 ± 1 | loss of hydrogen |
| CC.CCB(C=O)N(C)P | 98 ± 1 | -9 ± 1 | loss of ethane |

Start: C=C(NP)C(=O)CC

| product | barrier (kcal/mol) | reaction energy (kcal/mol) | kind |
|---|---|---|---|
| CC/C([O-])=C(\C)[NH+]=P | 36 ± 1 | 7 ± 1 | [1,4] hydrogen shift |
| CCC1(O)C/C1=N\P | 52 ± 1 | 40 ± 1 |  |
| CC/C([O-])=C(/C)[NH+]=P | 60 ± 1 | 11 ± 1 | [1,4] hydrogen shift |
| C=C1NPOC1CC | 68 ± 1 | -11 ± 1 |  |
| CCC(=O)/C(C)=N\P | 75 ± 1 | 7 ± 1 | [1,3] hydrogen shift |

Start: C#C/C=C(\N)F.ONC/C=C/Br

| product | barrier (kcal/mol) | reaction energy (kcal/mol) | kind |
|---|---|---|---|
| N[C@]1(F)C=C=C[C@H](Br)[C@H]1CNO | 29 ± 1 | -15 ± 1 | [4+2] cycloaddition |
| C#C[C@H](C(=N)F)[C@@H](Br)CCNO | 37 ± 1 | -27 ± 1 | addition |